Lowest calculated barriers found (gas phase, electronic energies; products apart; ±0.8 kcal/mol)

reaction, barrier, reaction energy (kcal/mol)
C[C@@H](S)C#C[BH2-][O+]1C[C@@H]1CO>>BOC[C@@H](C#C[C@@H](C)S)CO,37.1,-42.2
C[C@@H](S)C#C[BH2-][O+]1C[C@@H]1CO>>C[C@H](CO)OBC#C[C@@H](C)S,44.6,-61.7
C[C@@H](S)C#C[BH2-][O+]1C[C@@H]1CO>>BOC#CC(C)S.C=CCO,66.5,-2.4